Reactions found by calculation (gas phase, no zero-point energy; relative to separate molecules; closed-shell steps only; machine-learned potential)

reactant: C(C=[CH2:3])=[CH2:2].CSC[Si](C)(Cl)[CH3:1]
product: CSC[Si](C)(Cl)[CH2:1][CH2:3]/C=C\[CH3:2]
bonds: broken C1-H4; formed C1-C3, H4-C2
barrier: 59 ± 2 kcal/mol
reaction energy: -18 ± 1 kcal/mol

reactant: C=C[CH:4]=[CH2:3].CSC[Si:1](C)(Cl)[CH3:2]
product: C=C[C@H:4]([Si@:1](C)(Cl)CSC)[CH2:3][CH3:2]
bonds: broken Si1-C2; formed Si1-C4, C2-C3
barrier: 80 ± 1 kcal/mol
reaction energy: -17 ± 1 kcal/mol

reactant: C=C[CH:3]=[CH2:2].C[Si](C)(Cl)CS[CH3:1]
product: C=C[CH2:3][CH2:2][CH2:1]SC[Si](C)(C)Cl
bonds: broken C1-H4; formed C1-C2, H4-C3
barrier: 86 ± 1 kcal/mol
reaction energy: -20 ± 1 kcal/mol